Computed activation energies (gas phase, no zero-point energy; relative to separate molecules; from a machine-learned potential, ±3 kJ/mol)

reactant: COCCO.N=C=C=O
product: COCCOC(O)=C=N
barrier: 120 kJ/mol

reactant: COCCO.N=C=C=O
product: COC(CO)C(=N)C=O
barrier: 149 kJ/mol

reactant: COCCO.N=C=C=O
product: COCC(O)C(=N)C=O
barrier: 163 kJ/mol

reactant: C=C(Br)CSP.C=C([SiH3])NO
product: O/N=C(/[SiH3])CCC(Br)CSP
barrier: 129 kJ/mol

reactant: C=C(Br)CSP.C=C([SiH3])NO
product: C=C(Br)CSPCC([SiH3])NO
barrier: 207 kJ/mol